Lowest calculated barriers found (gas phase, electronic energies; products apart; closed-shell steps only)

Reactant: C[C@H]1OC[C@@H](Br)[C@]1([SiH3])S
Product: CCOCC(Br)C([SiH3])=S
Barrier: 73.3 ± 0.6 kcal/mol
Reaction energy: 16.4 ± 0.7 kcal/mol

Reactant: C[C@H]1OC[C@@H](Br)[C@]1([SiH3])S
Product: C[C@H]1OC[C@@H](Br)C1=S.[SiH4]
Barrier: 76.8 ± 0.6 kcal/mol
Reaction energy: 25.0 ± 0.6 kcal/mol

Reactant: C[C@H]1OC[C@@H](Br)[C@]1([SiH3])S
Product: CC(OCCBr)C([SiH3])=S
Barrier: 79.1 ± 2.1 kcal/mol
Reaction energy: 16.0 ± 0.7 kcal/mol